Computed activation energies (gas phase, electronic energies; from a machine-learned potential)

CCN(C)C1=CCON1

| product | barrier (kJ/mol) |
|---|---|
| C=C/C(=[NH+]\[O-])N(C)CC | 138 ± 3 |
| CCN(C)C(=N)CC=O | 159 ± 9 |
| C=CC1(N(C)CC)NO1 | 213 ± 3 |
| C/N=C1/CCON1.C=C | 229 ± 3 |
| CCN(C)C1=CC[OH+][N-]1 | 235 ± 3 |
| C/N=C1\CCON1.C=C | 238 ± 3 |
| CCN(C)[C@H]1[C@H]2CON21 | 301 ± 9 |
| C=C.CNC1=CCON1 | 329 ± 3 |